Calculated relative energies of isomers, eV (gas phase, electronic energies; best shapes found; ±0.02 eV)

C=C1CN1C  0.00
C#CN(C)C  0.07
C=[C-][N+](=C)C  1.19
C#C[NH+]([CH2-])C  3.22

C[C@H]1C[C@H](Br)N(C)[C@@H]1N  0.00
CCCC(Br)N(C)C=N  0.43
CN[C@@H](Br)C[C@H](C)C=N  0.66
CC1C[C-](Br)[NH+](C)C1N  2.46